Computed activation energies (gas phase, no zero-point energy; closed-shell steps only)

{"reactant": "NC[C@H]1CC[C@@H](CC(=O)O)C1=O", "reactions_kj_mol": [{"product": "NC[C@H]1CC[C@H]2CC(=O)O[C@@]12O", "barrier": 192, "error": 4}, {"product": "NCCCCC1CC(=O)OC1=O", "barrier": 313, "error": 4}, {"product": "NCCCCC(=C=O)CC(=O)O", "barrier": 361, "error": 4}, {"product": "C=CC(CC(=O)O)/C(O)=C/CN", "barrier": 399, "error": 9}]}

* * *

{"reactant": "N[C@H]1CC[C@@H](F)C1=O", "reactions_kj_mol": [{"product": "O[C@]12N[C@H]1CC[C@H]2F", "barrier": 247, "error": 2}, {"product": "F.NC1CC=CC1=O", "barrier": 262, "error": 2, "type": "loss of hydrogen fluoride"}, {"product": "NC1CCC(F)=C1O", "barrier": 336, "error": 2}, {"product": "N=CCCC(F)C=O", "barrier": 424, "error": 3}, {"product": "CCC(F)C(=O)C=N", "barrier": 439, "error": 2}]}

* * *

{"reactant": "CS(=O)(=O)[C@H]1CC[C@H](CN)C1=O", "reactions_kj_mol": [{"product": "CS1(=O)=CCCC(CN)C(=O)O1", "barrier": 223, "error": 4, "type": "[1,3] shift of a group"}, {"product": "CS(=O)(O)=C1CCC(CN)C1=O", "barrier": 225, "error": 4, "type": "[1,3] hydrogen shift"}, {"product": "CS(=O)(=O)C1=C(O)C(CN)CC1", "barrier": 315, "error": 4, "type": "[1,3] hydrogen shift"}, {"product": "CS(=O)(=O)C1CCC(CN)=C1O", "barrier": 327, "error": 4, "type": "[1,3] hydrogen shift"}, {"product": "CS(=O)(=O)/C=C/CC(C=O)CN", "barrier": 385, "error": 4}, {"product": "C=CC(CN)C(=O)C=S(C)(=O)O", "barrier": 396, "error": 4}, {"product": "C=N.CS(=O)(=O)C1CCCC1=O", "barrier": 435, "error": 4}]}

* * *

{"reactant": "CC(C)(C)[C@H]1CC[C@H](CC#N)C1=O", "reactions_kj_mol": [{"product": "C=CC(CC#N)/C(O)=C\\C(C)(C)C", "barrier": 400, "error": 9}]}

* * *

{"reactant": "C=CC[C@H]1CC[C@H](F)C1=O", "reactions_kj_mol": [{"product": "C=CC.O=C1C=CCC1F", "barrier": 226, "error": 3, "type": "loss of propene"}, {"product": "FC1=C2OCCCC2CC1", "barrier": 254, "error": 3}, {"product": "C=CCC1CC=CC1=O.F", "barrier": 255, "error": 3, "type": "loss of hydrogen fluoride"}, {"product": "C=C/C=C/CCC(F)C=O", "barrier": 283, "error": 3}, {"product": "C[C@@H]1CC2=C(O1)[C@@H](F)CC2", "barrier": 286, "error": 3}, {"product": "O[C@@]12CC=C[C@H]1CC[C@@H]2F", "barrier": 298, "error": 3}, {"product": "C=CCC1=C(O)C(F)CC1", "barrier": 323, "error": 3, "type": "[1,3] hydrogen shift"}, {"product": "FC1CCC2=C1OCCC2", "barrier": 348, "error": 9}]}

* * *

{"reactant": "O=C1[C@H](B(O)O)CC[C@H]1F", "reactions_kj_mol": [{"product": "OB(O)OC1=CCCC1F", "barrier": 177, "error": 3, "type": "[1,3] shift of a group"}, {"product": "F.O=C1C=CCC1B(O)O", "barrier": 267, "error": 3, "type": "loss of hydrogen fluoride"}, {"product": "OB(O)C1=C(O)C(F)CC1", "barrier": 287, "error": 3, "type": "[1,3] hydrogen shift"}, {"product": "C=CCC(B(O)O)C(=O)F", "barrier": 313, "error": 3}, {"product": "O=BO.O=C=CCCCF", "barrier": 338, "error": 3}, {"product": "OB(O)C1CCC(F)=C1O", "barrier": 340, "error": 3}]}

* * *

{"reactant": "CC(=O)OC1CCCC1=O", "reactions_kj_mol": [{"product": "CC(=O)OC1=C(O)CCC1", "barrier": 201, "error": 2}, {"product": "CC1(O)OC2=C(CCC2)O1", "barrier": 210, "error": 2}, {"product": "CC(=O)O.O=C1C=CCC1", "barrier": 214, "error": 2, "type": "loss of acetic acid"}, {"product": "C=C1O[C@H]2CCC[C@]2(O)O1", "barrier": 296, "error": 2}, {"product": "C=C(O)OC1CCCC1=O", "barrier": 317, "error": 2, "type": "[1,3] hydrogen shift"}, {"product": "CC(=O)OC1CCC=C1O", "barrier": 320, "error": 2, "type": "[1,3] hydrogen shift"}, {"product": "CCCC(=C=O)OC(C)=O", "barrier": 360, "error": 2}, {"product": "C=CC/C(O)=C/OC(C)=O", "barrier": 386, "error": 9}, {"product": "C=CC(OC(C)=O)C(=C)O", "barrier": 392, "error": 9}]}

* * *

{"reactant": "O=C1[C@@H](C(F)F)CC[C@H]1c1cccs1", "reactions_kj_mol": [{"product": "[O-]C1=C([C@@H]2C=CC=[S+]2)CC[C@@H]1C(F)F", "barrier": 283, "error": 4, "type": "[1,2] hydrogen shift"}, {"product": "OC1=C(C(F)F)CCC1c1cccs1", "barrier": 327, "error": 4, "type": "[1,3] hydrogen shift"}]}

* * *

{"reactant": "C[C@H]1CC[C@H](CF)C1=O", "reactions_kj_mol": [{"product": "C=C1CCC(C)C1=O.F", "barrier": 249, "error": 3, "type": "loss of hydrogen fluoride"}, {"product": "CC1=C(O)C(CF)CC1", "barrier": 318, "error": 3}, {"product": "CC1CCC(CF)=C1O", "barrier": 324, "error": 3, "type": "[1,3] hydrogen shift"}, {"product": "CC(=C=O)CCCCF", "barrier": 342, "error": 3}, {"product": "C=CCCC(C=O)CF", "barrier": 346, "error": 3}, {"product": "C/C=C/CC(C=O)CF", "barrier": 378, "error": 3}, {"product": "C[C@H]1CCC[C@H](F)C1=O", "barrier": 395, "error": 3}]}

* * *

{"reactant": "O=C1[C@@H](C2CC2)CC[C@H]1C1CCC1", "reactions_kj_mol": [{"product": "C=CC[C@H]1CC[C@@H](C2CCC2)C1=O", "barrier": 289, "error": 2}]}

* * *

{"reactant": "CC(C)[C@H]1CC[C@H]([C@@H]2CO2)C1=O", "reactions_kj_mol": [{"product": "C=CC.OC1=CCC[C@@H]1[C@@H]1CO1", "barrier": 260, "error": 2, "type": "loss of propene"}, {"product": "CC(=O)[C@H]1CC[C@H](C(C)C)C1=O", "barrier": 267, "error": 9}, {"product": "CC(C)C1=C(O)[C@@H]([C@@H]2CO2)CC1", "barrier": 328, "error": 2, "type": "[1,3] hydrogen shift"}, {"product": "CC(C)[C@H]1C[C@@H]2[C@H]([C@@H]3CO3)[C@]12O", "barrier": 432, "error": 9}]}

* * *

{"reactant": "O=C1[C@H](Cl)CC[C@@H]1B(O)O", "reactions_kj_mol": [{"product": "OB(O)OC1=CCCC1Cl", "barrier": 164, "error": 3, "type": "[1,3] shift of a group"}, {"product": "OB(O)C1=C(O)C(Cl)CC1", "barrier": 289, "error": 3, "type": "[1,3] hydrogen shift"}, {"product": "O=C1C[C@H](Cl)C[C@@H]1B(O)O", "barrier": 307, "error": 3}, {"product": "OB(O)C1CCC(Cl)=C1O", "barrier": 345, "error": 3, "type": "[1,3] hydrogen shift"}, {"product": "O=BO.O=C=CCCCCl", "barrier": 346, "error": 3}, {"product": "O=C1OB(O)CCCC1Cl", "barrier": 420, "error": 3}]}